Computed activation energies (gas phase, electronic energies; relative to separate molecules; machine-learned potential)

reactant: BC(C(Cl)=[CH2:2])=[O:1].NSC(O)[SiH3:3]
product: B/C(=C(\Cl)[CH3:2])[O:1][SiH2:3]C(O)SN
bonds: broken Si3-H4; formed O1-Si3, C2-H4
barrier: 26 ± 1 kcal/mol

reactant: ClC(C([BH2:1])=[O:2])=[CH2:3].NSC([OH:4])[SiH3:5]
product: NSC1[OH+:4][BH2-:1]/C(=C(/Cl)[CH3:3])[O:2][SiH2:5]1
bonds: broken Si5-H6; formed B1-O4, O2-Si5, C3-H6
barrier: 43 ± 1 kcal/mol

reactant: B[C:1](C(=C)Cl)=[O:2].NSC(O)[SiH3:3]
product: B[C@@:1](C(=C)Cl)([OH:2])[SiH2:3][C@@H](O)SN
bonds: broken Si3-H4; formed C1-Si3, O2-H4
barrier: 44 ± 2 kcal/mol

reactant: O=C([BH2:1])[C:2](=[CH2:3])[Cl:4].OC([SiH3])S[NH2:5]
product: O=C([BH2-:1][Cl:4])/[C:2]([CH3:3])=[NH+:5]/SC(O)[SiH3]
bonds: broken C2-Cl4, N5-H6; formed B1-Cl4, C2-N5, C3-H6
barrier: 71 ± 1 kcal/mol

reactant: N[C:1]1(N)[CH2:2][S:3][CH2:4]1
product: N[C:1](N)=[CH2:2].[S:3]=[CH2:4]
bonds: broken C1-C4, C2-S3
barrier: 52 ± 1 kcal/mol

reactant: N[C:2]1([NH2:1])C[S:4][CH2:3]1
product: N[C:2]1([CH2:3][NH2:1])C[S:4]1
bonds: broken N1-C2, C3-S4; formed N1-C3, C2-S4
barrier: 58 ± 1 kcal/mol

reactant: NC1([NH2:1])C[S:3][CH2:2]1
product: NC1(C[SH:3])[NH:1][CH2:2]1
bonds: broken N1-H4, C2-S3; formed N1-C2, S3-H4
barrier: 71 ± 2 kcal/mol

reactant: N[C:1]1([NH2:2])CS[CH2:3]1
product: N[C:1]1=[CH:3]SC1.[NH3:2]
bonds: broken C1-N2, C3-H4; formed N2-H4
barrier: 73 ± 1 kcal/mol

reactant: NC(C=[NH:2])C(=S)[CH3:1]
product: NC(C=[NH2+:2])C([S-])=[CH2:1]
bonds: broken C1-H3; formed N2-H3
barrier: 31 ± 1 kcal/mol

reactant: CC(=S)[CH:1](N)C=[NH:2]
product: CC(=S)/[C:1](N)=C\[NH2:2]
bonds: broken C1-H3; formed N2-H3
barrier: 53 ± 1 kcal/mol

reactant: CC(=[S:1])[CH:2](N)[CH:3]=[NH:4]
product: CC1=[C:2](N)[CH:3]([NH2:4])[S:1]1
bonds: broken C2-H5; formed S1-C3, N4-H5
barrier: 56 ± 1 kcal/mol

reactant: C[C:1](=S)[CH:2](C=N)[NH2:3]
product: C[CH:1]=S.N=C[CH:2]=[NH:3]
bonds: broken C1-C2, N3-H4; formed C1-H4
barrier: 71 ± 2 kcal/mol

reactant: NC(C([CH3:1])=[S:2])[CH:3]=[NH:4]
product: NC1C(=[CH2:1])[S:2][NH:4][CH2:3]1
bonds: broken C1-H5; formed S2-N4, C3-H5
barrier: 73 ± 2 kcal/mol

reactant: COC1COC2=C[CH2:1][N:2]1N2
product: COC1CO[C-](C=[CH2:1])[NH+]=[N:2]1
bonds: broken C1-N2
barrier: 29 ± 1 kcal/mol

reactant: C[C@@H:1]([OH:2])[C@:3]1([Cl:4])[O:5][N:6]1C
product: C[CH:1]=[O:2].C[N:6]=[C:3]=[O:5].[ClH:4]
bonds: broken C1-C3, O2-H7, C3-Cl4, O5-N6; formed Cl4-H7
barrier: 34 ± 2 kcal/mol

reactant: C[C@@H:1]([OH:2])[C@:3]1(Cl)[O:4][N:5]1C
product: C/[N:5]=[C:3](\Cl)[OH:4].C[CH:1]=[O:2]
bonds: broken C1-C3, O2-H6, O4-N5; formed O4-H6
barrier: 38 ± 2 kcal/mol

reactant: C[C@@H](O)[C@:1]1([Cl:2])[O:3][N:4]1C
product: CC(O)/[C:1]([O:3][Cl:2])=[N:4]/C
bonds: broken C1-Cl2, O3-N4; formed Cl2-O3
barrier: 38 ± 2 kcal/mol

reactant: C[C@@H](O)[C@]1(Cl)[O:1][N:2]1[CH3:3]
product: C[C@@H](O)[C@](Cl)([OH:1])[N:2]=[CH2:3]
bonds: broken O1-N2, C3-H4; formed O1-H4
barrier: 45 ± 1 kcal/mol

reactant: CN1O[C@@]1(Cl)[C@@H:2]([CH3:1])[OH:3]
product: CN1OC1(Cl)[CH:2]=[CH2:1].[OH2:3]
bonds: broken C1-H4, C2-O3; formed O3-H4
barrier: 79 ± 1 kcal/mol

reactant: CN1O[C@]1(Cl)[C@H:2]([CH3:1])[OH:3]
product: CN1OC1(Cl)[CH:2]=[O:3].[CH4:1]
bonds: broken C1-C2, O3-H4; formed C1-H4
barrier: 96 ± 2 kcal/mol

reactant: O=C(CBr)[C:1]1(N=S)CN[S:2]1
product: O=C(CBr)/[C:1](C[NH+]=[S:2])=N/[S-]
bonds: broken C1-S2
barrier: 14 ± 2 kcal/mol

reactant: O=C(CBr)[C:1]1(N=S)CN[S:2]1
product: O=C(CBr)/[C:1](C[NH+]=[S:2])=N\[S-]
bonds: broken C1-S2
barrier: 23 ± 2 kcal/mol

reactant: O=C(CBr)[C:1]1(N=S)SN[CH2:2]1
product: O=C(CBr)/[C:1](=N\[S-])S[NH+]=[CH2:2]
bonds: broken C1-C2
barrier: 35 ± 2 kcal/mol